Ring closure (ring of 5): 6 computed examples (gas phase, no zero-point energy; closed-shell steps only; from a machine-learned potential)

(barrier, reaction energy; kcal/mol)
C=CN=C=C(F)C(=O)Cl | O=C(Cl)C1(F)[C]N=CC1 | 56.5 ± 0.6 | 36.7 ± 2.1
OCOB(CS)C(F)=C=CBr | OCO[B-]1=C(F)/C(=C\Br)[SH+]C1 | 31.5 ± 0.8 | 17.8 ± 0.8
CN1COC(N)C=C=C1O | CN1CO[C@@H]2C=[C-][C@@]1(O)[NH2+]2 | 25.9 ± 0.7 | 24.9 ± 0.7
C=CC#CC#COC#N | N#CO[C]C1=C=C=CC1 | 94.5 ± 0.6 | 79.8 ± 0.6
CC/C(O)=[O+]/CC(N)=O | CCC1(O)OCC(=[NH2+])O1 | 3.0 ± 0.6 | -2.1 ± 0.6
C#CCCC(N)([O-])OO | [CH-]=C1CCC([O-])(OO)[NH2+]1 | 25.9 ± 0.6 | 23.0 ± 0.6